Isomers by computed energy, eV (gas phase, no zero-point energy; best shapes found; from a machine-learned potential, ±0.03 eV)

| isomer | energy |
|---|---|
| CS[C@H]1CCO[C@H]1CS | 0.00 |
| CS/C(=C/CS)CCO | 0.26 |
| CS[C@H](CCO)[C@H]1CS1 | 0.34 |
| CSC1(CCS)CCO1 | 0.67 |

| isomer | energy |
|---|---|
| C=CSC(C)(C=O)CO | 0.00 |
| CC(C=S)(CO)CC=O | 0.07 |
| C/C(=C/SCC=O)CO | 0.13 |
| C[C@]12COCCO[C@H]1S2 | 0.26 |
| C=CO[C@H]1S[C@@]1(C)CO | 0.57 |
| C=COC(S)/C(C)=C/O | 0.68 |
| C=CO/C(S)=C(/C)CO | 0.80 |
| C=COC(S)C(=C)CO | 0.96 |

| isomer | energy |
|---|---|
| O=CNC(=O)F | 0.00 |
| O=C(F)/N=C/O | 0.56 |
| N=C(F)OC=O | 1.04 |
| O=C/N=C(/O)F | 1.05 |

| isomer | energy |
|---|---|
| CCCC(=O)/N=C/CN | 0.00 |
| CCCC(=O)NC1CN1 | 0.26 |
| CC/C=C(O)/N=C/CN | 0.67 |
| CC/C=C([O-])/[NH+]=C/CN | 1.18 |
| CCCC(=O)/N=[C-]/C[NH3+] | 2.74 |

| isomer | energy |
|---|---|
| CNC(=O)OCBr | 0.00 |
| NCC(=O)OCBr | 0.46 |
| OC1(OCBr)CN1 | 1.86 |

| isomer | energy |
|---|---|
| C=N/C(=N\C)C(=O)OC | 0.00 |
| C=NC(C(=O)[O-])=[N+](C)C | 0.05 |
| C=N/C([NH+]=C)=C(/[O-])OC | 0.53 |
| C=N/C([NH+]=C)=C(\[O-])OC | 0.56 |
| C=NC(N=C)=C(O)OC | 0.82 |
| C#[N+]/C(NC)=C(\[O-])OC | 1.24 |

| isomer | energy |
|---|---|
| CS[C@H](O)C(=O)[C@@H](F)Br | 0.00 |
| CS/C(O)=C(\O)C(F)Br | 0.30 |
| CSC(O)/C(O)=C(\F)Br | 0.57 |
| CS[C@@H]1O[C@@]1(O)[C@@H](F)Br | 0.73 |

| isomer | energy |
|---|---|
| C[C@H]1[C@@H](N)OC[C@]1(C)F | 0.00 |
| CC(C)(F)C(C)(N)C=O | 0.06 |
| C[C@]1(N)COC[C@]1(C)F | 0.23 |
| COCC(C)(F)C(C)=N | 0.79 |
| CC(=N)COCC(C)F | 0.81 |

| isomer | energy |
|---|---|
| CN(C=O)CCC(=O)O | 0.00 |
| CN1CCC(O)OC1=O | 0.21 |
| CN(CCC=O)C(=O)O | 0.36 |
| CCN(C)C(=O)OC=O | 0.42 |
| CN(C/C=C/O)C(=O)O | 0.73 |

| isomer | energy |
|---|---|
| O=C(O)/C=C(\O)C(F)(F)F | 0.00 |
| O=C(O)CC(=O)C(F)(F)F | 0.23 |
| O=C(C=C(O)O)C(F)(F)F | 0.35 |
| O=C(O)/C=C(/O)C(F)(F)F | 0.53 |
| C=C(O)OC(=O)C(F)(F)F | 1.20 |